[4+2] cycloaddition: 9 computed examples (gas phase, no zero-point energy; relative to separate molecules; closed-shell steps only; ±0.8 kcal/mol)

(barrier, reaction energy; kcal/mol)
C=P.N#C/C=C/c1ccccc1 → N#C[C@@H]1C=C2C=CC=C[C@@H]2PC1: 17.1, -14.0
C=CCNC.OC(O)=CC=S → CNCC1CC(O)(O)C=CS1: 21.2, -25.9
Cc1cccnn1.SC1=C(Br)OC1 → C[C@@]12C=C[C@@H](N=N1)[C@]1(S)CO[C@@]12Br: 25.6, -18.6
C1=CCC=C1.N#C/C=C\C(=O)O → N#C/C=C\[C@@]1(O)O[C@H]2C=C[C@@H]1C2: 31.7, 3.8
C/C=C\C#N.C=CC(=C)OC → C=C[C@@]1(OC)CN=C=C[C@H]1C: 53.8, 30.0
N#C/C=C/Br.O=CO → O[C@@H]1N=C=C[C@H](Br)O1: 54.6, 49.1
N#C/C=C\C(F)F.c1ccncc1 → FC(F)[C@@H]1C=C=N[C@H]2C=NC=C[C@H]21: 57.5, 45.8
N#C/C=C/[SiH3].Nc1ccccc1 → NC1=C[C@@H]2N=C=C[C@H]([SiH3])[C@@H]2C=C1: 58.1, 50.8
C#C/C=C\C#N.Oc1ccccc1 → C#C[C@@H]1C=C=N[C@H]2C=C(O)C=C[C@@H]12: 60.4, 51.0